Isomers, calculated energies in kcal/mol (gas phase, no zero-point energy; best shapes found; machine-learned potential)

C[C@@H]1C(=O)C(=O)C=N[C@@H]1O  0.0
CCC(=O)C(O)=C=NC=O  15.0 ± 0.7
C[C@@H]1C(=O)C(O)=C=N[C@@H]1O  34.8 ± 0.7
C[C@@H]1C(O)=C([O-])C#[N+][C@@H]1O  49.7 ± 2.1

CC(=O)POCN  0.0
CC1(OCN)OP1  16.6 ± 0.5
C/C(OCN)=[PH+]\[O-]  19.9 ± 0.5
C/C(OCN)=[O+]/[PH-]  42.4 ± 0.5

C[C@]1(Br)CCO[C@@H](Cl)[C@]1(C)O  0.0
C[C@@H]1O[C@@H](Cl)[C@@](C)([C@@H](C)Br)O1  0.4 ± 0.8
C[C@H]1O[C@@H](Cl)[C@@](C)([C@@H](C)Br)O1  0.7 ± 0.8
C[C@@H]1O[C@@H](Cl)[C@](C)(O)[C@@]1(C)Br  1.0 ± 0.8
C=CO[C@@H](Cl)[C@](C)(O)[C@@H](C)Br  17.9 ± 0.8

CB(C)NCC[SiH3]  0.0
CBNC(C)C[SiH3]  6.5 ± 0.5
C[BH-](C)/[NH+]=C/C[SiH3]  33.5 ± 0.5
C[BH-]1C(C[SiH3])[NH+]1C  40.6 ± 0.5